Substituent effects on [R]NC(N)=O (loss of isocyanic acid), computed (gas phase, no zero-point energy; products apart; closed-shell steps only; lowest routes found; ±0.5 kcal/mol)

R = carboxymethyl: NC(=O)NCC(=O)O → N=C=O.NCC(=O)O

| R | barrier (kcal/mol) | reaction energy (kcal/mol) |
|---|---|---|
| acetoxy | 49 | 18 |
| isopropenyl | 51 | 20 |
| bromo | 51 | 19 |
| 4-methoxyphenyl | 51 | 21 |
| 4-methylphenyl | 51 | 20 |
| phenyl | 51 | 20 |
| 4-aminophenyl | 51 | 22 |
| 4-fluorophenyl | 51 | 20 |
| chloro | 52 | 19 |
| 4-chlorophenyl | 52 | 20 |
| cyanomethyl | 52 | 22 |
| methoxy | 52 | 22 |
| carboxymethyl | 52 | 24 |
| propargyl | 52 | 23 |
| 4-(trifluoromethyl)phenyl | 52 | 19 |
| dimethylamino | 53 | 26 |
| methylsulfinyl | 53 | 16 |
| 4-cyanophenyl | 53 | 19 |
| 2-thienyl | 53 | 22 |
| 4-pyridyl | 53 | 19 |
| 2-furyl | 53 | 21 |
| dimethylphosphino | 53 | 23 |
| oxiranyl | 53 | 20 |
| mercapto | 54 | 23 |
| vinyl | 54 | 22 |
| chloromethyl | 54 | 20 |
| trifluoromethyl | 55 | 16 |
| methylthio | 55 | 24 |
| difluoromethyl | 55 | 19 |
| fluoromethyl | 55 | 20 |
| trifluoromethoxy | 55 | 19 |
| silyl | 56 | 23 |
| methylsulfonyl | 57 | 20 |
| cyano | 58 | 19 |